Calculated reactions, lowest barriers found (electronic energies, gas phase; reactants and products apart; closed-shell steps only; from a machine-learned potential)

product, barrier, reaction energy (kcal/mol)

Start: COC=C=O.C[C@H]1O[Si@@]1(C)Cl
CC(C)O[Si](C)(Cl)OC=C=O	38.0 ± 0.8	-87.5 ± 0.8
CO/C=C(\C)O[Si@@]1(Cl)O[C@@H]1C	38.4 ± 0.8	-48.3 ± 0.8

---

Start: C=COC.C[Si](C)(Cl)Cc1ccco1
CO[C@H]1C[C@]2(C[Si](C)(C)Cl)C=C[C@H]1O2	34.2 ± 1.0	-8.0 ± 1.0
C=COCC1(C[Si](C)(C)Cl)C=CCO1	70.1 ± 1.0	-3.6 ± 1.0
C=COC[C@H]1C=C[C@H](C[Si](C)(C)Cl)O1	72.9 ± 1.0	-2.1 ± 1.0
C#C[C@H](C(=O)C[Si](C)(C)Cl)[C@@H](C)OC	85.9 ± 1.0	7.7 ± 1.0

---

Start: C=CC=C.C[Si](C)(C)Cl
C=CC(Cl)C[Si](C)(C)C	55.1 ± 0.7	12.2 ± 0.6
C/C=C\CC[Si](C)(C)Cl	55.3 ± 2.1	-18.6 ± 0.6
C=CC(C)C[Si](C)(C)Cl	57.8 ± 2.1	-18.3 ± 0.6
C[Si](C)(C)C/C=C\CCl	60.9 ± 0.6	11.4 ± 0.6
C=CC(=C)[Si](C)(C)C.Cl	61.0 ± 0.7	28.2 ± 0.6
CC/C=C/C[Si](C)(C)Cl	76.3 ± 2.1	-20.6 ± 0.6
C=CCCC[Si](C)(C)Cl	88.2 ± 0.7	-16.9 ± 0.6

---

Start: CP(C)C[Si](C)(C)Cl.[N-]=[N+]=N
C[Si](C)(Cl)CP(C)(C)=NN=N	18.6 ± 0.8	-10.3 ± 0.8
C[Si](C)(Cl)CP(C)(C)=N.N#N	53.5 ± 2.2	-71.2 ± 0.8
CP(C)CN(N=N)[Si](C)(C)Cl	56.6 ± 0.9	-17.3 ± 0.8
CPC.C[Si](C)(Cl)/C=N/N=N	66.2 ± 0.8	28.6 ± 0.8
CPC.C[Si](C)(Cl)/C=N\N=N	78.3 ± 2.2	27.3 ± 0.8

---

Start: C=P.C[Si](C)(C)Cl
C[Si](C)(C)CPCl	39.4 ± 0.5	-12.7 ± 0.5
C[Si](C)(C)PCCl	49.1 ± 0.5	4.8 ± 0.5
C=PCl.C[SiH](C)C	54.8 ± 0.5	19.5 ± 0.5
CPC[Si](C)(C)Cl	61.5 ± 0.5	-28.5 ± 0.5

---

Start: N=C(C=O)OCN=S
C=NSNC(=O)C=O	12.3 ± 2.1	-24.7 ± 2.1
N=C1OC[NH+]([S-])C1=O	37.4 ± 2.1	-9.7 ± 2.1